Isomers by computed energy, kJ/mol (gas phase, electronic energies; best shapes found)

isomer,energy
CCCOC(C)CCNC=O,0
CCCO[C@H]1CCN[C@H](O)C1,28 ± 3
CCCOC(CC=O)CCN,80 ± 3
C=N[C@H](O)C[C@H](C)OCCC,110 ± 3

isomer,energy
CC(=O)/C(F)=C(/C)CCS,0
CCS/C(C)=C(/F)C(C)=O,17 ± 3
C/C(O)=C(\F)C1(C)CCS1,43 ± 3
C=C(O)/C(F)=C(/C)CCS,54 ± 3

isomer,energy
CCC(C)=C=C=O,0
CCC1=C(C=O)C1,82 ± 1
C/C=C1\C\C1=C\O,95 ± 1
CCC1=CC/1=C\O,153 ± 1

isomer,energy
CN=P(O)(CO)C(O)CN,0
C=P(O)(C(O)CN)N(C)O,190 ± 3
CN(O)P(CO)C(O)CN,219 ± 3

isomer,energy
CP1COCC1(N)C=O,0
COCC(=O)/C(N)=P/C,30 ± 3
COCP(C)C(=N)C=O,66 ± 3
COCP(C)C(N)=C=O,78 ± 3
COCP1CC1(N)C=O,82 ± 3

isomer,energy
ClC1=CC(Cl)(Cl)N=CS1,0
S=C(Cl)/C=C/N=C(Cl)Cl,34 ± 3
S=C(Cl)C1C=NC1(Cl)Cl,95 ± 3
S/C(Cl)=C1/C=NC1(Cl)Cl,110 ± 3

isomer,energy
C=CC1=C(C(F)=S)C1=C=O,0
O=C=C=C(C(F)=S)C1=CC1,27 ± 3
O=C=C1SC(F)C1=C1C=C1,35 ± 3

isomer,energy
COC(C)(Cl)C(N)=S,0
CO/C(Cl)=C(/N)SC,90 ± 2
C[NH2+]/C([S-])=C(\Cl)OC,175 ± 2
CO/C(Cl)=C(/[NH-])[SH+]C,330 ± 2

isomer,energy
CC1=N[C@H]2C[C@H]2O1,0
C=C(C)/N=C\C=O,36 ± 2
C=C1CC(C=N)O1,78 ± 2
CC(=O)CC1C=N1,90 ± 2
C[C@]12C[C@H](C=N1)O2,95 ± 2

isomer,energy
COC1CCC(C=O)=[N+]1[S-],0
CO[C@H]1CC[C@@]1(C=O)N=S,146 ± 9
C/[O+]=C/CC/C(C=O)=N/[S-],215 ± 9